Calculated barriers (gas phase, electronic energies; relative to separate molecules; closed-shell steps only; from a machine-learned potential)

Reactions of CS(=O)(=O)CC(=O)O

| product | barrier (eV) |
|---|---|
| C=S(C)(=O)O.O=C=O | 1.70 ± 0.03 |
| CS(=O)(O)=CC(=O)O | 2.35 ± 0.02 |
| C=S(=O)(O)CC(=O)O | 2.80 ± 0.02 |
| C=S(C)(=O)OC(=O)O | 2.94 ± 0.03 |
| C=S1(=O)CC(O)(O)O1 | 3.10 ± 0.02 |


Reactions of COCCC(=O)O.P

| product | barrier (eV) |
|---|---|
| COCCC(O)(O)P | 2.44 ± 0.02 |
| COCCC(=O)P.O | 2.83 ± 0.02 |
| COCCC=O.OP | 3.17 ± 0.02 |
| COCCC(O)OP | 3.19 ± 0.03 |
| C=COC.O=CO.P | 3.76 ± 0.09 |


Reactions of C1=C2OCNC(C1)S2

| product | barrier (eV) |
|---|---|
| C=[NH+]C1CC=C([O-])S1 | 0.22 ± 0.02 |


Reactions of OC/C=C\S

| product | barrier (eV) |
|---|---|
| C=CC=S.O | 1.25 ± 0.02 |
| OCCC=S | 2.06 ± 0.02 |
| C=CS.C=O | 3.12 ± 0.02 |


Reactions of CC(Cl)/C(O)=C(\N)O

| product | barrier (eV) |
|---|---|
| C/C=C(\O)C(N)=O.Cl | 0.59 ± 0.02 |
| C/C=C(\O)C(=N)O.Cl | 0.68 ± 0.02 |
| C.N=C(O)/C(O)=C/Cl | 3.28 ± 0.02 |


Reactions of CC(=O)O.NN

| product | barrier (eV) |
|---|---|
| CC(O)(O)NN | 1.65 ± 0.02 |
| C.NNC(=O)O | 3.12 ± 0.02 |


Reactions of CC(=O)C(=O)O/C=C/S

| product | barrier (eV) |
|---|---|
| CC(=O)C(=O)OCC=S | 2.47 ± 0.03 |
| C#CS.CC(=O)C(=O)O | 2.49 ± 0.03 |
| CC(=O)/C(O)=[O+]/C=C/[S-] | 2.52 ± 0.03 |


Reactions of C=P.O=C(O)CF

| product | barrier (eV) |
|---|---|
| CPOC(=O)CF | 0.57 ± 0.02 |
| O=C(CF)OCP | 1.25 ± 0.02 |
| CPO/C(O)=C/F | 1.30 ± 0.02 |
| O=C(CF)CPO | 1.57 ± 0.02 |